Computed reactant, transition state and product (electronic energies, gas phase; machine-learned potential, ±0.7 kcal/mol)

C[C@H](F)[C@](C)(S)CCON → C/C(F)=C(\C)CCON.S (loss of hydrogen sulfide)

Start (Å)
C 1.873 -0.255 -2.002
C 0.486 0.346 -2.036
F 0.639 1.734 -2.070
C -0.437 -0.017 -0.868
C -0.663 -1.528 -0.862
S -2.084 0.717 -1.206
C 0.132 0.483 0.462
C -0.668 0.073 1.680
O -0.058 0.722 2.788
N -0.753 0.309 3.972
H 2.433 0.096 -1.139
H 1.826 -1.342 -1.979
H 2.408 0.043 -2.901
H -0.024 0.071 -2.960
H -1.493 -1.793 -0.209
H -0.898 -1.886 -1.865
H 0.226 -2.045 -0.504
H -1.654 1.972 -1.370
H 0.207 1.570 0.436
H 1.146 0.093 0.581
H -0.639 -1.008 1.839
H -1.711 0.382 1.593
H -0.007 0.069 4.616
H -1.165 1.165 4.332

Saddle point (Å), 69.6 kcal/mol above the start
C 1.617 -0.715 -2.680
C 0.830 0.161 -1.738
F 1.419 1.406 -1.646
C 0.352 -0.326 -0.483
C -0.056 -1.751 -0.389
S -2.139 0.534 -1.699
C 0.387 0.546 0.717
C -0.675 0.261 1.759
O -0.546 1.288 2.727
N -1.522 1.048 3.748
H 2.606 -0.927 -2.276
H 1.098 -1.651 -2.865
H 1.730 -0.194 -3.628
H -0.283 0.326 -2.182
H -0.811 -1.908 0.373
H -0.436 -2.114 -1.341
H 0.830 -2.345 -0.130
H -1.641 1.726 -1.338
H 0.340 1.590 0.414
H 1.382 0.412 1.167
H -0.534 -0.709 2.240
H -1.666 0.288 1.296
H -1.003 1.188 4.608
H -2.158 1.837 3.676

Product (Å), 15.4 kcal/mol from the start
C 1.018 -0.661 -2.780
C 0.930 -0.007 -1.450
F 0.880 1.350 -1.594
C 0.897 -0.509 -0.216
C 0.939 -1.983 0.058
S -2.570 0.958 -2.184
C 0.820 0.393 0.987
C -0.596 0.485 1.529
O -0.526 1.224 2.738
N -1.848 1.307 3.284
H 1.904 -0.304 -3.306
H 1.075 -1.740 -2.697
H 0.146 -0.401 -3.380
H -1.935 0.039 -1.448
H 0.047 -2.299 0.599
H 1.009 -2.581 -0.846
H 1.796 -2.222 0.690
H -1.465 1.707 -2.272
H 1.173 1.393 0.747
H 1.461 -0.008 1.774
H -1.014 -0.505 1.730
H -1.251 0.994 0.817
H -1.721 1.041 4.254
H -2.050 2.302 3.294

Changing bonds at start, saddle and product (Å; atoms numbered as listed): C2–H14 1.09, 1.21, 2.86; C4–S6 1.83, 2.90, 4.25; S6–H14 2.78, 1.93, 1.34